Calculated reactions, lowest barriers found (gas phase, electronic energies; relative to separate molecules; machine-learned potential, ±3 kJ/mol)

C/N=C(/C)CS.C=NC(=O)F
- C/N=C(/C)CSCNC(=O)F: ΔE -140 kJ/mol, barrier 107 kJ/mol
- C=NC(O)(F)SC/C(C)=N\C: ΔE -15 kJ/mol, barrier 162 kJ/mol
- C/N=C(\CS)CC/N=C(\O)F: ΔE -85 kJ/mol, barrier 191 kJ/mol